Computed reactions, easiest found (gas phase, no zero-point energy; relative to separate molecules; products apart, ions in contact; closed-shell steps only; from a machine-learned potential)

From N=CSO.SC1CCCS1

| product | barrier (kJ/mol) | reaction energy (kJ/mol) | kind |
|---|---|---|---|
| N[C@H](SO)S[C@H]1CCCS1 | 109 ± 3 | -66 ± 3 | addition |
| C=N.[OH+]=S.[S-]C1CCCS1 | 284 ± 9 | 210 ± 9 |  |
| N=C[C@H]1CCS[C@H]1S.OS | 364 ± 3 | 35 ± 3 |  |

From CCC/C(CC)=N/C(C)O

| product | barrier (kJ/mol) | reaction energy (kJ/mol) | kind |
|---|---|---|---|
| CC=O.CCCC(=N)CC | 170 ± 3 | 52 ± 3 | loss of acetaldehyde |
| C/C=C(CCC)\N=C\C.O | 278 ± 3 | 59 ± 3 | loss of water |
| C.C=C(CCC)/N=C(\C)O | 338 ± 3 | 29 ± 3 | loss of methane |

From CC#CC(=O)C(C)CCC

| product | barrier (kJ/mol) | reaction energy (kJ/mol) | kind |
|---|---|---|---|
| C=C=C=C(O)C(C)CCC | 260 ± 2 | 76 ± 2 | [1,5] hydrogen shift |
| CC1=C=C(O)C(C)CCC1 | 350 ± 2 | 15 ± 2 |  |
| C=CCCC.CC#CC=O | 368 ± 2 | 134 ± 2 |  |
| C=C.CC#CC(=O)C(C)C | 408 ± 9 | 107 ± 2 | loss of ethylene |

From CCCC(C)(C(C)C)N(C)O

| product | barrier (kJ/mol) | reaction energy (kJ/mol) | kind |
|---|---|---|---|
| C=NC(C)(CCC)C(C)C.O | 241 ± 3 | -103 ± 3 | loss of water |
| C=C(C(C)C)N(C)O.CCC | 470 ± 3 | 72 ± 3 |  |